Isomers, calculated energies in kcal/mol (gas phase, no zero-point energy; best shapes found; from a machine-learned potential)

isomer,energy
CCc1cc(NC)c(Cl)cn1,0
CC/C=C/C(NC)=C(/Cl)C#N,33 ± 1
C=[NH+]C1=CC(CC)[N-]C=C1Cl,78 ± 2
CCC1C=C(NC)C(Cl)=C=N1,79 ± 1
CCC1=N[C]C(Cl)C(NC)=C1,84 ± 2

---

isomer,energy
O=C/C=C\OO,0
C1=COOCO1,6 ± 1
C1OC1C1OO1,26 ± 1
OO/C=C1\CO1,39 ± 1
[O-]/[O+]=C\C1CO1,50 ± 1

---

isomer,energy
C=CC1=C(O)CCC1C,0
C[C@@H]1C[C@@]12C(=O)C[C@@H]2C,15 ± 1
C=C/C(C(=C)C)=C(/C)O,16 ± 1
C=C[C@@]1(C(=C)O)C[C@H]1C,27 ± 1

---

isomer,energy
FCC1OO1,0
OO/C=C\F,4 ± 1
[O-]/[O+]=C\CF,28 ± 1

---

isomer,energy
C=C1C(C=N)=C(S)C1C,0
C=NC1=C(S)C(C)C1=C,6 ± 1
C=[NH+]C1=C([S-])C(C)C1=C,12 ± 1
C=C1[C@@H](C)C(=S)[C@]12CN2,14 ± 1

---

isomer,energy
C1C[C@@H]2S[C@@H]2C1,0
S=C1CCCC1,1 ± 1
SC1=CCCC1,3 ± 1
C=C(S)/C=C\C,20 ± 1
CCCC=C=S,21 ± 1
S[C@H]1[C@H]2CC[C@@H]12,35 ± 1

---

isomer,energy
CC#C/C(=C\CCO)C(C)C,0
CC1=C=C(C(C)C)CCCO1,4 ± 1
CC=C=C(/C=C\CO)C(C)C,5 ± 1

---

isomer,energy
NCOC(=O)CN,0
N/C=C(/O)OCN,31 ± 1
NCOC1(O)CN1,37 ± 1

---

isomer,energy
C=NC(=C)C#C[SiH2]Cl,0
C=C(C#C[SiH3])/N=C\Cl,35 ± 1
[SiH3]C#CC1=NC(Cl)C1,40 ± 1
CC(=C=C=[SiH2])/N=C\Cl,57 ± 1

---

isomer,energy
CCSCC(=O)N1CCCN1,0
C=NN(CC)C(=O)CSCC,10 ± 1
C=NN(CC)/C(O)=C/SCC,32 ± 1